Calculated reactions, lowest barriers found (electronic energies, gas phase; relative to separate molecules; products apart, ions in contact; closed-shell steps only)

**CC(C)=C1OC2CN=C12**

| product | reaction energy (kcal/mol) | barrier (kcal/mol) |
|---|---|---|
| C=NC1=COC1=C(C)C | -31.7 ± 0.6 | 18.1 ± 0.6 |
| C=COC(C#N)=C(C)C | -64.5 ± 0.6 | 29.3 ± 0.6 |
| CC(C)C1=C2N=CC2O1 | 7.5 ± 0.6 | 54.6 ± 0.6 |

**C/N=C/CC1(C)CSC1**

| product | reaction energy (kcal/mol) | barrier (kcal/mol) |
|---|---|---|
| CN1C[C@@]2(C)CS[C@@H]1C2 | -20.8 ± 0.6 | 61.5 ± 2.1 |
| C=C(C)C/C=N/C.C=S | 29.5 ± 0.7 | 67.1 ± 2.1 |

**C=C(OCC)C(C)=C=NN**

| product | reaction energy (kcal/mol) | barrier (kcal/mol) |
|---|---|---|
| CCOC1=C(C)/C(=N\N)C1 | -6.6 ± 0.7 | 35.0 ± 0.7 |
| C=C.CC(=O)C(C)=C=NN | 4.7 ± 0.7 | 50.0 ± 0.7 |
| C=C.C=C(O)C(C)=C=NN | 18.8 ± 0.7 | 70.0 ± 0.7 |
| CCO/C(C)=C1/C/C1=N/N | 18.9 ± 0.7 | 75.1 ± 2.1 |

**CCC1(C)OCCN(Cl)S1**

| product | reaction energy (kcal/mol) | barrier (kcal/mol) |
|---|---|---|
| CCC1(C)OCC[N+]1=S.[Cl-] | 9.5 ± 0.8 | 53.9 ± 2.1 |
| CCC(C)(S)OC/C=N/Cl | -2.0 ± 0.7 | 55.1 ± 2.1 |
| C/C=C(/C)OCCN(S)Cl | 20.3 ± 0.7 | 58.1 ± 0.7 |
| CCC1(C)OCN(CCl)S1 | -25.0 ± 0.7 | 59.2 ± 0.7 |
| C=C(CC)SN(Cl)CCO | 10.9 ± 0.7 | 71.0 ± 0.7 |

**CN1CN(O)CC1F**

| product | reaction energy (kcal/mol) | barrier (kcal/mol) |
|---|---|---|
| CN1CN=CC1F.O | -25.4 ± 0.6 | 56.2 ± 0.6 |
| C=NC(F)CN(C)O | 10.8 ± 0.6 | 85.5 ± 0.6 |
| CC(F)N(C)CN=O | 15.5 ± 0.6 | 108.1 ± 0.6 |

**BCCCNC.OC1=CC1CF**

| product | reaction energy (kcal/mol) | barrier (kcal/mol) |
|---|---|---|
| BCCCNC.O=C1CC1CF | -20.2 ± 0.8 | 11.6 ± 0.8 |

**C=CCCF.NC(O)OCO**

| product | reaction energy (kcal/mol) | barrier (kcal/mol) |
|---|---|---|
| C[C@@H](CCF)O[C@H](N)OCO | -14.4 ± 0.8 | 54.5 ± 0.8 |
| C[C@@H](CCF)OCO[C@H](N)O | -13.6 ± 0.8 | 57.0 ± 0.8 |
| OCOC(O)NCCCCF | -16.1 ± 0.8 | 61.3 ± 0.8 |
| NC(OCO)OCCCCF | -12.6 ± 0.8 | 62.4 ± 0.8 |

**CCCC(P)=C=NO**

| product | reaction energy (kcal/mol) | barrier (kcal/mol) |
|---|---|---|
| CCCC(O)(P)C#N | -52.7 ± 0.6 | 30.2 ± 2.1 |
| CCCC(=P)/C=N/O | -18.9 ± 0.6 | 43.2 ± 0.6 |
| CCC/C(P)=C\N=O | -1.5 ± 0.6 | 59.4 ± 0.6 |
| C=CC.ONC#CP | 38.5 ± 0.6 | 64.4 ± 0.7 |